Calculated reaction energies (gas phase, electronic energies; reactants and products apart; from a machine-learned potential, ±0.6 kcal/mol)

# CC(C)C1(OC=O)CCCO1

| product | reaction energy (kcal/mol) | kind |
|---|---|---|
| CC(C)=C1CCCO1.O=CO | 16.2 | loss of formic acid |
| CC(C)C1=CCCO1.O=CO | 16.8 | loss of formic acid |
| CC(C)C1(O)CCCO1.[C-]#[O+] | 7.4 | loss of carbon monoxide |
| CC(C)[C@@]1(O)C[C@H](C=O)CO1 | 6.7 |  |
| CCCOC(OC=O)=C(C)C | 20.9 |  |

# N#C[C@@]1(PCl)[C@@H]2O[C@@]21Cl

| product | reaction energy (kcal/mol) | kind |
|---|---|---|
| N#C/C(=C\C(=O)Cl)PCl | -70.5 |  |
| N#C/C(PCl)=C(/Cl)C=O | -61.3 |  |

# C=C(N)/C=C(\C)CO

| product | reaction energy (kcal/mol) | kind |
|---|---|---|
| C=C(/C=C(\C)N)CO | -0.3 | [1,5] hydrogen shift |
| C=C([NH3+])[CH-]C(=C)CO | 50.0 | [1,5] hydrogen shift |
| CC(=N)/C=C(\C)CO | -3.3 | [1,3] hydrogen shift |
| C/C(N)=C\C1(C)CO1 | 9.2 |  |
| C=C(N)CC(C)C=O | -10.4 |  |
| [CH-]=C([NH3+])/C=C(\C)CO | 68.9 | [1,3] hydrogen shift |

# C=CC/C=N/C.CSN(O)C=O

| product | reaction energy (kcal/mol) | kind |
|---|---|---|
| C/N=C/CC(C)ON(C=O)SC | -19.9 | addition |
| C/N=C/CCCC(=O)N(O)SC | -28.6 | addition |
| C/N=C/C/C=C\C(O)N(O)SC | -4.8 | addition |

# C/C(F)=C(/C)S.S=C=CN1CO1

| product | reaction energy (kcal/mol) | kind |
|---|---|---|
| C=C(F)C(C)(S)S/C=C\N1CO1 | -22.0 | addition |

# CN(N)C1=CN1CC=O

| product | reaction energy (kcal/mol) | kind |
|---|---|---|
| C=COC1N=C1N(C)N | -30.2 | [3,3] sigmatropic shift |
| CN(N)C1=[N+](/C=C\[O-])C1 | -15.3 | [1,3] hydrogen shift |
| CN(N)C12CN1C=CO2 | -41.3 |  |
| CN(N)C1=[N+](/C=C/[O-])C1 | -4.8 | [1,3] hydrogen shift |